Loss of carbon dioxide, calculated barrier and reaction energy (electronic energies, gas phase; products apart; closed-shell steps only; ±0.8 kcal/mol)

barrier, reaction energy in kcal/mol
- O=C(O)C[C@H]1C(=O)NC(=O)[C@H]1CCO → C[C@H]1C(=O)NC(=O)[C@H]1CCO.O=C=O: 77, -8
- C#CCCC(=C=C)OC(=O)O → C#CCCC(O)=C=C.O=C=O: 44, -6
- NC[C@H]1C(=O)NC(=O)[C@@H]1C(=O)O → NCC1C=C(O)NC1=O.O=C=O: 35, 19
- C=C(OC(=O)O)[C@]1(N)C[C@H]1P → CC(=O)[C@]1(N)C[C@H]1P.O=C=O: 29, -20
- C#CCCC(=C=C)OC(=O)O → C#CCCC(=O)C=C.O=C=O: 29, -32